Loss of chloride: 10 computed examples (gas phase, no zero-point energy; products in contact)

(reaction energy, barrier; kJ/mol)
COC(Cl)CC[O-] → CO[C]CCO.[Cl-]: +37 ± 2, 65 ± 2
N#CCC(Cl)CC[O-] → C=CCCOC#N.[Cl-]: -39 ± 2, 125 ± 2
[O-]CCC(Cl)C(F)F → OC/C=C/C(F)F.[Cl-]: -145 ± 2, 168 ± 2
[O-]CCC(Cl)c1ccccc1 → OC/C=C/c1ccccc1.[Cl-]: -160 ± 3, 145 ± 3
COCC(Cl)CC[O-] → CO/C=C\CCO.[Cl-]: -124 ± 2, 63 ± 2
[O-]CCC(Cl)c1ccc(F)cc1 → FC1=CC2OCCC=C2C=C1.[Cl-]: -36 ± 4, 53 ± 4
NC(Cl)CC[O-] → N[C]CCO.[Cl-]: -65 ± 2, 79 ± 2
[O-]CCC(Cl)C1CC1 → OCCC=C1CC1.[Cl-]: -77 ± 2, 46 ± 2
CN(C)C(Cl)CC[O-] → CN(C)[C]CCO.[Cl-]: -52 ± 2, 78 ± 3
[O-]CCC(Cl)CF → OC/C=C/CF.[Cl-]: -137 ± 2, 161 ± 2